Lowest calculated barriers found (gas phase, electronic energies; reactants and products apart; closed-shell steps only; machine-learned potential)

Start: CC[C@@H](/C=C(/C)Cl)[C@H](O)F
* CCC(C=O)/C=C(/C)Cl.F, energy change +11.6 ± 0.7 kcal/mol, Ea = 43.8 ± 0.7 kcal/mol  (loss of hydrogen fluoride)

Start: C=C=CNC(C)=O.[N-]=[N+]=N
* CC(=O)N/C=C1/CN=NN1, energy change -39.0 ± 0.7 kcal/mol, Ea = 19.0 ± 0.7 kcal/mol  ([3+2] cycloaddition)
* CC(=O)N/C=C1\CNN=N1, energy change -40.4 ± 0.7 kcal/mol, Ea = 19.9 ± 0.7 kcal/mol  ([3+2] cycloaddition)
* C=C1NN=NC1NC(C)=O, energy change -39.4 ± 0.7 kcal/mol, Ea = 23.3 ± 0.7 kcal/mol  ([3+2] cycloaddition)
* C=CC(N=[N+]=[N-])NC(C)=O, energy change -28.9 ± 0.7 kcal/mol, Ea = 23.6 ± 0.7 kcal/mol  (addition)
* C=C1N=NNC1NC(C)=O, energy change -40.4 ± 0.8 kcal/mol, Ea = 24.6 ± 0.8 kcal/mol  ([3+2] cycloaddition)
* CC(=O)N/C=C/CN=[N+]=[N-], energy change -32.6 ± 0.7 kcal/mol, Ea = 30.3 ± 0.8 kcal/mol  (addition)

Start: C=C=CCO.C=CN(C)C
* C#C[C@@H](CO)[C@@H](C)N(C)C, energy change -22.4 ± 0.7 kcal/mol, Ea = 35.7 ± 0.7 kcal/mol  (addition)
* C=C(/C=C/O)C(C)N(C)C, energy change -37.8 ± 0.7 kcal/mol, Ea = 36.9 ± 0.7 kcal/mol  (addition)
* CC(CC#CCO)N(C)C, energy change -19.1 ± 0.7 kcal/mol, Ea = 39.1 ± 0.7 kcal/mol  (addition)

Start: COc1ccc(-c2ccon2)cc1
* C=O.c1ccc(-c2ccon2)cc1, energy change +13.4 ± 0.9 kcal/mol, Ea = 107.6 ± 0.9 kcal/mol  (loss of formaldehyde)

Start: C=C=CC(=C)C.C=CC=C
* C=CC1CC(=C)C=C(C)C1, energy change -56.9 ± 0.4 kcal/mol, Ea = 21.7 ± 0.4 kcal/mol  ([4+2] cycloaddition)
* C=CC1CCC(C)=CC1=C, energy change -56.4 ± 0.4 kcal/mol, Ea = 22.2 ± 0.4 kcal/mol  ([4+2] cycloaddition)
* C=C(C)C1CC=CCC1=C, energy change -51.0 ± 0.4 kcal/mol, Ea = 23.5 ± 0.4 kcal/mol  ([4+2] cycloaddition)
* C=C(C)/C=C1/CC=CCC1, energy change -52.0 ± 0.4 kcal/mol, Ea = 25.4 ± 0.5 kcal/mol  ([4+2] cycloaddition)
* C=C=CC(=C)CC(C)C=C, energy change -18.9 ± 0.4 kcal/mol, Ea = 37.3 ± 0.4 kcal/mol  (addition)
* C#C[C@@H](C(=C)C)[C@H](C)C=C, energy change -16.1 ± 0.4 kcal/mol, Ea = 39.6 ± 0.4 kcal/mol  (addition)
* C=C=CCC(C=C)C(=C)C, energy change -15.8 ± 0.4 kcal/mol, Ea = 46.6 ± 0.4 kcal/mol  (addition)